Isomers, calculated energies in kJ/mol (gas phase, no zero-point energy; best shapes found; ±2 kJ/mol)

CNC1=CCNC1 < C=C/C(CN)=N/C < CNC1=C(C)NC1 < C=C=C(CN)NC < C=C[C-](CN)[NH+]=C
0, 45, 89, 104, 130

C=C/C(C/N=C/CC)=N\C < C=C/C(CN/C=C/C)=N\C < C=C=C1CNC(CC)N1C
0, 14, 26

CCNC(=O)C(C)(O)SN < CC/C(=[NH+]/[O-])C(C)(O)SN < CC[C@@]1([C@@](C)(O)SN)NO1
0, 229, 264

CC1=N[C@@H](N)C[C@@H]1C < CC1=C(C)NC(N)C1 < CC(=N)C(C)CC=N < C/C(N)=C(\C)CC=N < CC(=N)/C(C)=C\CN
0, 24, 55, 66, 83